Addition: 25 computed examples (electronic energies, gas phase; relative to separate molecules; closed-shell steps only)

reaction energy in kcal/mol
C#CCC(F)=S.NC1=NC1Cl>>C#CCC(F)SN1C(N)=C1Cl  30.9 ± 0.8
C=C1NC(O)O1.CSC(N)P>>CS[C@@H](P)N[C@@]1(C)N[C@H](O)O1  -22.3 ± 0.8
ONC1=CCN1.S=C1CSCO1>>ON(C1=CCN1)C1(S)CSCO1  -10.6 ± 0.8
C=C(Br)CSP.O=C=C=C=CS>>O=C=C=C(C=S)CC(Br)CSP  -34.5 ± 0.8
C=C(C=O)ON.COC1=CNS1>>C=C(C=O)ONC1(OC)CNS1  -25.9 ± 0.8
C#CCC(F)=S.NC1=NC1Cl>>C#CC[C@@H](F)S[C@]1(N)N=C1Cl  -7.5 ± 0.8
C#CCC(F)=S.NC1=NC1Cl>>NC1(/C=C/CC(F)=S)N=C1Cl  -33.7 ± 0.8
C=C=C1CC1F.OC#CN1CS1>>C/C(C(=C=O)N1CS1)=C1/CC1F  -75.4 ± 0.8
C/C=N/C=N/O.C=NC(S)CO>>C[C@@H](/C=N/[C@H](S)CO)/N=C\NO  -20.6 ± 0.9
CC(=N)C1CC1.FC1N=CCO1>>C[C@@H](N[C@H]1COC(F)=N1)C1CC1  -13.7 ± 0.8
C/N=C(\F)N=N.C=C(F)OC#N>>C=NC(F)(N=N)C(=N)OC(=C)F  -22.6 ± 0.9
CCCC(N)=O.O=C1ON2CNN12>>CCCC(=N)OC1(O)ON2CNN21  13.4 ± 0.9
CNCOC=S.N#CC1BN1>>CN(COC=S)C(=N)C1BN1  -8.2 ± 0.8
Cc1cnoc1O.Oc1ccno1>>C=C1C=NO[C@@]1(O)[C@@H]1C=C(O)ON1  22.0 ± 0.9
N#COC(=N)F.OC1=CN=C=C1>>N#CO/C(F)=N\C1C=C(O)C=N1  -75.8 ± 2.2
C=C(CS)NO.O=NC1=C(O)C1>>CC(CS)(NO)O/N=C1/CC1=O  -43.9 ± 0.9
C/C(O)=C1\NO1.COC#CO>>CO/C(=C\O)O/C(C)=C1/NO1  -51.4 ± 0.8
C#CNC(=N)Cl.N#C/N=N/CO>>C#CNC(N)(Cl)N(C#N)/N=C/O  -24.9 ± 0.8
BC1=C(C)CC1.FC#CC(F)Cl>>CC1=C(B/C(=C\F)C(F)Cl)CC1  -72.9 ± 0.8
CCC(C)(N)N.COC1=CPC1>>CCC(C)(N)NC1(OC)CPC1  -14.5 ± 0.8
B1CCCC1.C=C1C(=O)C1Br>>OC1=C(C[C@@H]2BCCC2)[C@H]1Br  -21.6 ± 0.8
C=C(C)C(=O)Br.NC1=NCC1Cl>>CC(C)(C(=O)Br)N1CC(Cl)=C1N  -6.5 ± 0.8
C=NC(=S)OC.SCC1BO1>>CO/C(S)=N/CC1(CS)BO1  -22.4 ± 0.8
C=C=C=C.FC1CC[SiH2]1>>CC#CC[Si@@H]1CC[C@@H]1F  -45.4 ± 0.6
C=C1OC1(O)F.C=CC(O)SP>>C=C[C@@H](O[C@]1(C)O[C@@]1(O)F)SP  -33.4 ± 0.8